[R]C=CC#N with ammonia (addition): calculated barriers against R (gas phase, no zero-point energy; relative to separate molecules; lowest routes found; machine-learned potential, ±0.6 kcal/mol)

R = 4-pyridyl: N.N#C/C=C/c1ccncc1 → N#CCC(N)c1ccncc1

barrier, kcal/mol
N.N#C/C=C/CO → N#CCC(N)CO: 41
CP(C)/C=C/C#N.N → CP(C)C(N)CC#N: 43
N.N#C/C=C/c1ccc(C#N)cc1 → N#CCC(N)c1ccc(C#N)cc1: 45
N.N#C/C=C/CN → N#CCC(N)CN: 40
C=CC#N.N → N#CCCN: 42
CS(=O)(=O)/C=C/C#N.N → CS(=O)(=O)C(N)CC#N: 42
N.N#C/C=C/c1ccncc1 → N#CCC(N)c1ccncc1: 45